Lowest calculated barriers found (electronic energies, gas phase; reactants and products apart; closed-shell steps only; from a machine-learned potential)

reactant: ClC1=NNC1.NCC=S
product: NCC([S-])[NH+]1CC(Cl)=N1
barrier: 0.19 ± 0.03 eV
reaction energy: -0.08 ± 0.03 eV

reactant: ClC1=NNC1.NCC=S
product: NCC(S)N1NC=C1Cl
barrier: 0.88 ± 0.03 eV
reaction energy: -0.41 ± 0.03 eV

reactant: ClC1=NNC1.NCC=S
product: NCCSN1NC=C1Cl
barrier: 1.46 ± 0.03 eV
reaction energy: -0.11 ± 0.03 eV

* * *

reactant: CNNC1=C(C)CS1
product: C=C(C)C(=S)NNC
barrier: 0.97 ± 0.03 eV
reaction energy: -0.83 ± 0.02 eV

reactant: CNNC1=C(C)CS1
product: C=N.CC1CSC1=N
barrier: 1.49 ± 0.03 eV
reaction energy: -0.66 ± 0.03 eV

reactant: CNNC1=C(C)CS1
product: CN[NH+]=C=C(C)C[S-]
barrier: 2.03 ± 0.02 eV
reaction energy: +1.75 ± 0.03 eV

* * *

reactant: CSC1(C)CC1.[O-]C=C=C=C=[SH+]
product: C=C(C#CS)C=O.C=C(C)SC
barrier: 0.40 ± 0.04 eV
reaction energy: -2.16 ± 0.04 eV

* * *

reactant: CC(O)N=C=O.ONCOP
product: CC(O)NC(=O)ONCOP
barrier: 1.70 ± 0.03 eV
reaction energy: -0.86 ± 0.03 eV

reactant: CC(O)N=C=O.ONCOP
product: CC(O)N(C=O)POCNO
barrier: 1.74 ± 0.03 eV
reaction energy: -1.16 ± 0.03 eV

reactant: CC(O)N=C=O.ONCOP
product: CC(O)/N=C/OPOCNO
barrier: 2.24 ± 0.03 eV
reaction energy: -0.78 ± 0.03 eV

* * *

reactant: CC(F)=C1CN(S)C1
product: C/C(F)=C1/C=NC1.S
barrier: 2.82 ± 0.09 eV
reaction energy: +0.27 ± 0.02 eV

reactant: CC(F)=C1CN(S)C1
product: C=C=C1CN(S)C1.F
barrier: 3.21 ± 0.02 eV
reaction energy: +1.20 ± 0.02 eV

* * *

reactant: C=CNCNO.CC(S)SCCl
product: C[C@@H](S)S[C@H](CCCl)NCNO
barrier: 3.38 ± 0.09 eV
reaction energy: -0.84 ± 0.04 eV

* * *

reactant: CC(O)(CO)C(N)N
product: CC(O)(C=N)CO.N
barrier: 2.31 ± 0.02 eV
reaction energy: +0.62 ± 0.02 eV

reactant: CC(O)(CO)C(N)N
product: C/C(=C/O)C(N)N.O
barrier: 3.13 ± 0.02 eV
reaction energy: +0.53 ± 0.02 eV

reactant: CC(O)(CO)C(N)N
product: CCC(=O)C(N)N.O
barrier: 3.20 ± 0.02 eV
reaction energy: +0.17 ± 0.02 eV

reactant: CC(O)(CO)C(N)N
product: CC(CO)=C(N)N.O
barrier: 3.22 ± 0.02 eV
reaction energy: +0.56 ± 0.02 eV

reactant: CC(O)(CO)C(N)N
product: CC(=O)C(N)N.CO
barrier: 4.01 ± 0.02 eV
reaction energy: +0.81 ± 0.02 eV

reactant: CC(O)(CO)C(N)N
product: C=O.CC(O)C(N)N
barrier: 4.43 ± 0.02 eV
reaction energy: +1.05 ± 0.02 eV

* * *

reactant: CC1=CCC1(Br)CF
product: C=C/C(C)=C(/Br)CF
barrier: 1.56 ± 0.02 eV
reaction energy: -0.09 ± 0.02 eV

reactant: CC1=CCC1(Br)CF
product: Br.CC1=CC/C1=C\F
barrier: 2.24 ± 0.03 eV
reaction energy: +1.02 ± 0.03 eV

reactant: CC1=CCC1(Br)CF
product: Br.CC1=CC=C1CF
barrier: 2.75 ± 0.02 eV
reaction energy: +2.49 ± 0.03 eV

reactant: CC1=CCC1(Br)CF
product: CC1=CCC(F)(Br)C1
barrier: 3.54 ± 0.02 eV
reaction energy: -1.04 ± 0.02 eV

* * *

reactant: CS[C@@]12S[C@]1(F)[C@@H]2C
product: C/C=C(\SC)C(F)=S
barrier: 0.58 ± 0.02 eV
reaction energy: -1.60 ± 0.02 eV

reactant: CS[C@@]12S[C@]1(F)[C@@H]2C
product: C/C=C(/SC)C(F)=S
barrier: 1.05 ± 0.09 eV
reaction energy: -1.48 ± 0.02 eV

reactant: CS[C@@]12S[C@]1(F)[C@@H]2C
product: C/C=C(/F)C(=S)SC
barrier: 1.12 ± 0.02 eV
reaction energy: -1.55 ± 0.02 eV

reactant: CS[C@@]12S[C@]1(F)[C@@H]2C
product: CS[C@]1(F)C(=S)[C@@H]1C
barrier: 1.60 ± 0.02 eV
reaction energy: -0.44 ± 0.02 eV

* * *

reactant: BC(C)OSCCl
product: BC(C)OCSCl
barrier: 2.24 ± 0.02 eV
reaction energy: -0.10 ± 0.02 eV

reactant: BC(C)OSCCl
product: CC(O)[BH2-]/[S+]=C\Cl
barrier: 2.37 ± 0.02 eV
reaction energy: -0.39 ± 0.02 eV

reactant: BC(C)OSCCl
product: BC(C)O.S=CCl
barrier: 2.42 ± 0.02 eV
reaction energy: +0.31 ± 0.02 eV

* * *

reactant: CCCC(N)(O)OC
product: CCCC(=O)OC.N
barrier: 1.64 ± 0.02 eV
reaction energy: -0.24 ± 0.02 eV

reactant: CCCC(N)(O)OC
product: CCCC(=N)OC.O
barrier: 2.10 ± 0.02 eV
reaction energy: +0.26 ± 0.02 eV

reactant: CCCC(N)(O)OC
product: CCCC(=N)O.CO
barrier: 2.22 ± 0.02 eV
reaction energy: +0.43 ± 0.02 eV

reactant: CCCC(N)(O)OC
product: CC/C=C(\N)O.CO
barrier: 2.72 ± 0.02 eV
reaction energy: +1.00 ± 0.02 eV

reactant: CCCC(N)(O)OC
product: CCC.COC(N)=O
barrier: 3.26 ± 0.02 eV
reaction energy: -0.43 ± 0.02 eV

reactant: CCCC(N)(O)OC
product: CCCC(N)=O.CO
barrier: 3.46 ± 0.02 eV
reaction energy: -0.05 ± 0.02 eV

* * *

reactant: N[C@@H]1[C@@H]2NO[C@H]12
product: N=CC(N)C=O
barrier: 1.12 ± 0.09 eV
reaction energy: -3.09 ± 0.02 eV

reactant: N[C@@H]1[C@@H]2NO[C@H]12
product: N.c1cnoc1
barrier: 2.18 ± 0.02 eV
reaction energy: -2.33 ± 0.02 eV